Calculated relative energies of isomers, kcal/mol (gas phase, electronic energies; best shapes found; ±0.6 kcal/mol)

C/C(=C/Br)NCC(F)=S  0.0
C=C(F)SC(Br)C(C)=N  2.6
C=C(F)SC(Br)C(=C)N  4.9

C=C(C)/C(=C\C)NN  0.0
C=CC(NN)=C(C)C  1.2
C/C=C1/N(N)C1(C)C  19.0